Computed reactions, easiest found (gas phase, no zero-point energy; relative to separate molecules; closed-shell steps only; ±0.8 kcal/mol)

**CN[C@@H]1C(=S)[C@@H]1S**
- CN/C=C(\S)C=S: barrier 7 kcal/mol, ΔE = -35 kcal/mol
- CN/C(C=S)=C\S: barrier 41 kcal/mol, ΔE = -29 kcal/mol


**N#CC(=O)COC1=CS1**
- N#CC(=O)C[O+]=C=C[S-]: barrier 13 kcal/mol, ΔE = 12 kcal/mol


**C=C=C(Br)OC.[SiH3]C/C=C/S**
- C=C[C@@](Br)(OC)[C@@H](C=S)C[SiH3]: barrier 17 kcal/mol, ΔE = -42 kcal/mol
- C=C[C@@](Br)(OC)[C@H](S)/C=C\[SiH3]: barrier 32 kcal/mol, ΔE = -39 kcal/mol
- C=C[C@@](Br)(OC)[C@@H](S)/C=C\[SiH3]: barrier 35 kcal/mol, ΔE = -38 kcal/mol


**C=[N+]([BH2-][C@@H]1O[C@H]1CC)N(C)CN**
- C=[N+](/[BH-]=C/C(O)CC)N(C)CN: barrier 69 kcal/mol, ΔE = -5 kcal/mol